Calculated reaction energies (electronic energies, gas phase; products apart; closed-shell steps only; machine-learned potential)

C=C=CC#COC1(O)CC1

| product | reaction energy (kcal/mol) |
|---|---|
| C=C=CC=C=O.O=C1CC1 | -7.5 ± 0.4 |
| C=C=CC#CO.O=C1CC1 | 22.6 ± 0.4 |
| C#CC=C=COC1(O)CC1 | -5.4 ± 0.4 |
| C=C=C[C@H]1[C]O[C@]2(O)C[C@H]12 | 3.6 ± 0.4 |
| C=C=CC#COC(=O)CC | -33.2 ± 0.4 |

C/C=C(O)/N=N\CO

| product | reaction energy (kcal/mol) |
|---|---|
| CCC1(O)N=NCO1 | -29.5 ± 0.6 |
| CCC(O)/N=N\C=O | -12.0 ± 0.6 |
| C=N/N=C(/O)C(C)O | -24.8 ± 0.6 |

CBC(C)(CC=S)CCC

| product | reaction energy (kcal/mol) |
|---|---|
| BC.CCC/C(C)=C/C=S | 23.5 ± 0.7 |

ClC(Cl)=N[C@]12C[C@H]1O2

| product | reaction energy (kcal/mol) |
|---|---|
| O=CC[C]N=C(Cl)Cl | -18.3 ± 0.6 |
| C=CC(=O)N=C(Cl)Cl | -65.0 ± 0.6 |
| C=C(C=O)N=C(Cl)Cl | -57.3 ± 0.6 |

CC(=O)/N=C(\S)Br

| product | reaction energy (kcal/mol) |
|---|---|
| C/C(O)=N/C(=S)Br | -2.5 ± 0.5 |

C=C(C)O/C=C/C

| product | reaction energy (kcal/mol) |
|---|---|
| C#CC.CC(C)=O | 15.7 ± 0.3 |
| C#CC.CCC=O | 22.4 ± 0.3 |
| C=C=C.CCC=O | 23.8 ± 0.3 |
| C/C=C/O.C=C=C | 32.4 ± 0.3 |

C[C@H]1NCN=C(Br)[C@@H]1O

| product | reaction energy (kcal/mol) |
|---|---|
| C=N/C(Br)=C/O.CC=N | 37.5 ± 0.6 |
| CC1C=C(Br)N=CN1.O | 4.9 ± 0.6 |
| CC1=CC(Br)=NCN1.O | 3.7 ± 0.7 |
| CC(C=O)NC/N=C/Br | 16.2 ± 0.6 |

CC/C(F)=C(/Cl)OC#N

| product | reaction energy (kcal/mol) |
|---|---|
| C/C=C(\F)C(=O)Cl.[C-]#[NH+] | -0.9 ± 0.6 |
| C#N.C/C=C(\F)C(=O)Cl | -16.1 ± 0.6 |
| CCC(F)(C#N)C(=O)Cl | -35.2 ± 0.6 |
| CC=C=C(Cl)OC#N.F | 25.3 ± 0.6 |